[1,3] hydrogen shift, calculated barrier and reaction energy (electronic energies, gas phase; closed-shell steps only)

(barrier, reaction energy; kJ/mol)
CNCC1=CCC(=O)N1 | CNCc1ccc(O)[nH]1 | 316 ± 3 | 38 ± 3
C/C(=C(/O)[C@H](S)Br)[C@@H](C)S | C[C@@H](S)[C@H](C)C(=O)[C@H](S)Br | 280 ± 3 | -43 ± 3
C=NC/C(CC)=N/C | C=N/C=C(\CC)NC | 240 ± 2 | -16 ± 2
O=C([SiH3])C(O)Cl | OC(=[SiH2])C(O)Cl | 267 ± 2 | 117 ± 2
S=C1CN1 | SC1=NC1 | 237 ± 1 | 12 ± 1
NC1=NCC=C1O | N=C1NCC=C1O | 236 ± 2 | -5 ± 2
C=C(C)NC/C(C)=C/O | C=C([CH2-])[NH2+]C/C(C)=C/O | 324 ± 3 | 253 ± 3
CC1=C=C(O)SCO1 | CC1=CC(=O)SCO1 | 83 ± 2 | -206 ± 2
C=C(N)C(=O)OC(C)=O | C=C(O)OC(=O)C(=C)N | 328 ± 3 | 80 ± 3
O=N[C@H]1O[C@@H]1CS | O/N=C1/OC1CS | 269 ± 2 | -18 ± 2